Computed barriers and reaction energies (gas phase, no zero-point energy; relative to separate molecules; machine-learned potential)

C#C[CH2:1]C(F)=[O:2].CN(C)[CH:4]=[CH2:3]>>C#C/[CH:1]=C(/F)[O:2][CH:4](N(C)C)[CH3:3]
broken C1–H5; formed O2–C4, H5–C3
barrier 18.4 ± 0.8 kcal/mol, ΔE 1.0 ± 0.8 kcal/mol

CN(C)[CH:4]=[CH2:3].O=C(F)[CH2:1]C#[CH:2]>>CN(C)[CH:4]([CH:2]=C=[CH:1]C(=O)F)[CH3:3]
broken C1–H5; formed C2–C4, H5–C3
barrier 23.2 ± 0.8 kcal/mol, ΔE -25.8 ± 0.8 kcal/mol

CN(C)[CH:5]=[CH2:4].O=[C:2](F)[CH2:1]C#[CH:3]>>CN(C)[CH:5]([C:2](=O)F)[CH2:4][CH:3]=C=[CH2:1]
broken C1–C2; formed C2–C5, C3–C4
barrier 39.4 ± 2.1 kcal/mol, ΔE -21.7 ± 0.8 kcal/mol

CN(C)[CH:4]=[CH2:3].O=C[CH2:1]C(F)=[O:2]>>CN(C)[CH:4]([O:2]/C(F)=[CH:1]\C=O)[CH3:3]
broken C1–H5; formed O2–C4, H5–C3
barrier 15.6 ± 0.8 kcal/mol, ΔE -0.7 ± 0.8 kcal/mol

CN(C)[CH:4]=[CH2:3].O=C[CH2:1]C(F)=[O:2]>>CN(C)[CH2:4][CH2:3][O:2]/C(F)=[CH:1]\C=O
broken C1–H5; formed O2–C3, H5–C4
barrier 47.9 ± 0.8 kcal/mol, ΔE 5.9 ± 0.8 kcal/mol

C=CC[C:1](=O)[F:2].CN(C)[CH:4]=[CH2:3]>>C=CC[C:1](=O)[CH2:3][CH:4](N(C)C)[F:2]
broken C1–F2; formed C1–C3, F2–C4
barrier 20.4 ± 0.8 kcal/mol, ΔE -12.9 ± 0.8 kcal/mol

C=C[CH2:1]C(F)=[O:2].CN(C)[CH:4]=[CH2:3]>>C=C/[CH:1]=C(\F)[O:2][CH2:3][CH2:4]N(C)C
broken C1–H5; formed O2–C3, H5–C4
barrier 48.7 ± 0.8 kcal/mol, ΔE 9.2 ± 0.8 kcal/mol

C=[CH:1]CC(=O)F.C[N:3](C)C=[CH2:2]>>C=[C:1](CC(=O)F)[CH2:2][CH-][NH+:3](C)C
broken C1–H4; formed C1–C2, H4–N3
barrier 63.4 ± 0.8 kcal/mol, ΔE 29.4 ± 0.8 kcal/mol

CN(C)[CH:4]=[CH2:3].O=[C:1](CCl)[F:2]>>CN(C)[CH:4]([F:2])[CH2:3][C:1](=O)CCl
broken C1–F2; formed C1–C3, F2–C4
barrier 14.9 ± 0.7 kcal/mol, ΔE -15.9 ± 0.7 kcal/mol

CN(C)[CH:4]=[CH2:3].FC([CH2:1]Cl)=[O:2]>>CN(C)[CH:4]([O:2]/C(F)=[CH:1]/Cl)[CH3:3]
broken C1–H5; formed O2–C4, H5–C3
barrier 25.6 ± 0.7 kcal/mol, ΔE 5.2 ± 0.7 kcal/mol

CN(C)C=[CH2:3].F[C:1](CCl)=[O:2]>>CN(C)/C=[CH:3]/[C:1](F)(CCl)[OH:2]
broken C3–H4; formed C1–C3, O2–H4
barrier 40.2 ± 0.7 kcal/mol, ΔE -12.6 ± 0.7 kcal/mol

CN(C)[CH:4]=[CH2:3].FC([CH2:1]Cl)=[O:2]>>CN(C)[CH2:4][CH2:3][O:2]/C(F)=[CH:1]/Cl
broken C1–H5; formed O2–C3, H5–C4
barrier 52.3 ± 0.7 kcal/mol, ΔE 14.0 ± 0.7 kcal/mol